Loss of methane, calculated (electronic energies, gas phase; products apart; closed-shell steps only)

(barrier, reaction energy; eV)
- CP(C)COS(=O)(=O)O → C.CP1COS(=O)(=O)O1: 2.51 ± 0.03, -0.02 ± 0.03
- CC/C(N)=C(\S)NC → C.C=C(N)C(=S)NC: 2.86 ± 0.03, -0.07 ± 0.02
- C=C=C(C)/N=C(/N)O → C.C=C=C=NC(N)=O: 2.89 ± 0.03, 0.86 ± 0.02
- CS/C(C)=C(/CCCl)C[SiH2]N → C.CC(=S)/C(=C/[SiH2]N)CCCl: 3.10 ± 0.03, 0.63 ± 0.03
- CB1OCCC1(C)N → C.CB1OCCC1=N: 3.22 ± 0.09, 0.66 ± 0.02
- CC/C(C)=N\NC → C.C/C=C(/C)N=N: 3.40 ± 0.02, 0.69 ± 0.02
- C/C=C(/C)C(C)CCl → C.C=C/C(C)=C/CCl: 3.50 ± 0.02, 0.79 ± 0.02
- C=C(CC)O[SiH](C)SC → C.C=C(CC)O[Si](C)=S: 3.51 ± 0.03, 0.24 ± 0.03
- CC(=O)NOC(C)=O → C.CC(=O)ON=C=O: 3.52 ± 0.02, 1.03 ± 0.02
- C[C@H](O)[C@@H]1CCN(S)C1 → C.O=CC1CCN(S)C1: 3.97 ± 0.03, 0.54 ± 0.03
- C[C@H]1[C@@H](O[C@H](C)O)N1C → C.C[C@H]1[C@@H](OC=O)N1C: 4.00 ± 0.03, 0.10 ± 0.03
- CC[C@](F)(Br)O[C@H](C)O → C.CCC(F)(Br)OC=O: 4.20 ± 0.03, 0.40 ± 0.03
- C=C1NC(C)(C)C(C)(N)O1 → C.C=C1NC(C)(C)C(=N)O1: 4.35 ± 0.03, 0.54 ± 0.03